Computed reactions and their energies (gas phase, no zero-point energy; reactants and products apart; closed-shell steps only; machine-learned potential)

Start: CCC(S)OC.CON1C(=O)C1=O
  CC[C@H](OC)S[C@@]1(O)C(=O)N1OC   ΔE -36 ± 4 kJ/mol  (addition)

Start: BC1C=NC1
  B/C=C\N=C   ΔE -45 ± 2 kJ/mol  (ring opening)
  BC=C.C#N   ΔE -17 ± 1 kJ/mol  (retro-[2+2] cycloaddition)
  BCC[N+]#[C-]   ΔE -37 ± 2 kJ/mol